Reactions found by calculation (gas phase, electronic energies; products apart; closed-shell steps only)

reactant: CO[C:2](C=[NH:1])=[O:3]
product: CO[C:2]1([OH:3])C=[N:1]1
bonds: broken N1-H4; formed N1-C2, O3-H4
reaction energy: 197 ± 2 kJ/mol
barrier: 274 ± 2 kJ/mol

reactant: C[O:4][C:3](=O)[CH:1]=[NH:2]
product: C[OH:4].[CH:1]#[N:2].[O+]#[C-:3]
bonds: broken C1-C3, N2-H5, C3-O4; formed O4-H5
reaction energy: 104 ± 2 kJ/mol
barrier: 285 ± 2 kJ/mol

reactant: O=[C:2](C=[NH:1])[O:3][CH3:4]
product: O=[C:2]=C[NH2:1].[O:3]=[CH2:4]
bonds: broken C2-O3, C4-H5; formed N1-H5
reaction energy: 179 ± 2 kJ/mol
barrier: 308 ± 2 kJ/mol

reactant: N=C[C:1](=O)[O:2][CH3:3]
product: N=C[CH:1]=O.[O:2]=[CH2:3]
bonds: broken C1-O2, C3-H4; formed C1-H4
reaction energy: 146 ± 2 kJ/mol
barrier: 355 ± 2 kJ/mol

reactant: CC(C=[NH:1])=[CH2:2]
product: CC1=C[NH:1][CH2:2]1
bonds: formed N1-C2
reaction energy: 93 ± 1 kJ/mol
barrier: 220 ± 2 kJ/mol

reactant: C(=[CH2:1])([CH3:2])[CH:3]=[NH:4]
product: C1(=[CH2:2])[CH2:1][CH:3]1[NH2:4]
bonds: broken C2-H5; formed C1-C3, N4-H5
reaction energy: 122 ± 1 kJ/mol
barrier: 245 ± 2 kJ/mol

reactant: C[C:2](C=[NH:3])=[CH2:1]
product: C[C:2]1([CH3:1])C=[N:3]1
bonds: broken N3-H4; formed C1-H4, C2-N3
reaction energy: 105 ± 2 kJ/mol
barrier: 309 ± 9 kJ/mol

reactant: C=C(C)[CH:1]=[NH:2]
product: C=C(C)[C:1]#[N:2].[H:3][H:4]
bonds: broken C1-H3, N2-H4; formed H3-H4
reaction energy: 78 ± 1 kJ/mol
barrier: 433 ± 2 kJ/mol

reactant: C=[C:3](C)[CH:1]=[NH:2]
product: C=[CH:3]C.[CH:1]#[N:2]
bonds: broken C1-C3, N2-H4; formed C3-H4
reaction energy: 61 ± 1 kJ/mol
barrier: 442 ± 1 kJ/mol

reactant: C=[C:1](C=[NH:3])[CH3:2]
product: C=[C:1]=C[NH:3][CH3:2]
bonds: broken C1-C2; formed C2-N3
reaction energy: 116 ± 1 kJ/mol
barrier: 442 ± 1 kJ/mol

reactant: CC([O:3][CH:1]=[NH:2])=[O:4]
product: CC(=[O:3])[OH:4].[CH:1]#[N:2]
bonds: broken C1-O3, N2-H5; formed O4-H5
reaction energy: 17 ± 2 kJ/mol
barrier: 113 ± 2 kJ/mol

reactant: O=[C:3]([O:2]C=[NH:1])[CH3:4]
product: C([NH2:1])=[O:2].O=[C:3]=[CH2:4]
bonds: broken O2-C3, C4-H5; formed N1-H5
reaction energy: 83 ± 2 kJ/mol
barrier: 266 ± 2 kJ/mol

reactant: N=COC([CH3:1])=[O:2]
product: N=COC(=[CH2:1])[OH:2]
bonds: broken C1-H3; formed O2-H3
reaction energy: 108 ± 2 kJ/mol
barrier: 321 ± 2 kJ/mol